Isomers by computed energy, kJ/mol (gas phase, electronic energies; best shapes found; from a machine-learned potential)

O=C(O)CCOC(=O)CCO  0
O=C(CCO)OC(=O)CCO  65 ± 2
O=C(CCO)OC1(O)CCO1  115 ± 2
O=C(CCO)O/C(O)=C/CO  127 ± 2

CC(=O)C1(N)C=COC1  0
C#CC(N)(CO)C(C)=O  103 ± 3
C#C[C@]1(CO)N[C@]1(C)O  194 ± 3
CC(=O)C12COC[C-]1[NH2+]2  230 ± 3

C=CC/C=[O+]/C  0
C=[O+]C/C=C/C  25 ± 1
C=CCC[O+]=C  46 ± 1
C=C[CH+]COC  76 ± 1
C=CC1C[O+]1C  78 ± 1
C=C=CC[OH+]C  95 ± 1

O[C@]1(Cl)CCSC[C@@H]1Cl  0
O=C(Cl)CCSCCCl  37 ± 3
CCSCC(Cl)C(=O)Cl  49 ± 3